Computed reactions, easiest found (electronic energies, gas phase; products apart; machine-learned potential)

O=C1CC2NP12
- C=CNP=C=O: barrier 20 ± 1 kcal/mol; ΔE -2 ± 1 kcal/mol
- [O-]C1=P[NH+]=CC1: barrier 24 ± 2 kcal/mol; ΔE -10 ± 1 kcal/mol
- [O-]C1=CC2[NH2+]P12: barrier 55 ± 1 kcal/mol; ΔE 33 ± 1 kcal/mol
CC1CN(C=O)O1
- C=NC=O.CC=O: barrier 40 ± 2 kcal/mol; ΔE -21 ± 1 kcal/mol
- C/C=C/N(O)C=O: barrier 93 ± 1 kcal/mol; ΔE -14 ± 1 kcal/mol
C=C(COC(N)=O)P[SiH2]C
- C=C1CO[C@@H](N)O[Si@H](C)P1: barrier 43 ± 1 kcal/mol; ΔE -15 ± 1 kcal/mol
- C=C1COC(N)(O)P1[SiH2]C: barrier 50 ± 1 kcal/mol; ΔE 15 ± 1 kcal/mol
- C=C(CO)P[SiH2]C.N=C=O: barrier 57 ± 1 kcal/mol; ΔE 24 ± 1 kcal/mol
- C[SiH2]PC1(C)COC(=N)O1: barrier 64 ± 1 kcal/mol; ΔE 10 ± 1 kcal/mol
- C=C1COC(N)OP1[SiH2]C: barrier 76 ± 1 kcal/mol; ΔE 11 ± 1 kcal/mol